Partners for FCc1ccco1: lowest computed barriers found (electronic energies, gas phase; relative to separate molecules; ±0.7 kcal/mol)

barrier and reaction energy in kcal/mol
borane → B[C@H]1C=CO[C@@H]1CF   0.6   -17.8
methylborane → CBC1CC=C(CF)O1   7.2   -14.9
phosphaethene → FC[C@]12C=C[C@H](O1)PC2   9.3   -20.8
methyl azide → CN1N=N[C@H]2C=CO[C@]21CF   26.4   -16.1
hydrogen chloride → FCC1(Cl)C=CCO1   27.5   -1.7
1,3-butadiene → FCC1=C[C@H]2CC=CC[C@H]2O1   29.5   -25.4
furan → FC[C@]12OC=C[C@H]1[C@@H]1C=C[C@H]2O1   32.2   +1.3
formic acid → O=COC1(CF)CC=CO1   37.1   -0.1
pyridine → FCC1=C[C@H]2[C@@H]3C=C[C@@H](N=C3)[C@H]2O1   37.4   +9.2
silane → FCC1([SiH3])C=CCO1   38.6   -5.7
phenol → O=C1C=CC=C[C@H]1[C@@H]1C=CO[C@H]1CF   38.9   +11.9
boron trifluoride → FC[C@]1(B(F)F)OC=C[C@H]1F   42.9   +37.3